Computed reactions and their energies (gas phase, no zero-point energy; products apart; closed-shell steps only; machine-learned potential, ±3 kJ/mol)

product, reaction energy (kJ/mol)

O=C(F)C1=NOCCN1O
OC1(F)ON2CCON=C21	+108
C=C.O=N/C(=N/O)C(=O)F	+187
O=NCCON=C=C(O)F	+274
O=C(F)C1=NOCC(O)N1	-179
O=C(F)C1=NC(O)CN1O	-147